Calculated reaction energies (electronic energies, gas phase; relative to separate molecules; closed-shell steps only; from a machine-learned potential)

reactant: C[C:1](O)=[C:2]=CF.N#C/[C:3](Br)=C/[OH:4]
product: C[C@@:1](O)(/[CH:2]=C/F)[C@@:3](Br)(C#N)C=[O:4]
bonds: broken O4–H5; formed C1–C3, C2–H5
reaction energy: -151 ± 4 kJ/mol

reactant: CC(=C=CF)[OH:1].O/C=C(\Br)[C:3]#[N:2]
product: CC(=C=CF)[O:1][C:3](/C(Br)=C/O)=[NH:2]
bonds: broken O1–H4; formed O1–C3, H4–N2
reaction energy: -33 ± 4 kJ/mol

reactant: C/[N:1]=C1/[CH2:2][S:3][CH:4]2C[N:5]12
product: C[N:1]1/C(=[N:5]/C[CH:4]=[S:3])[CH2:2]1
bonds: broken C2–S3, C4–N5; formed N1–C2
reaction energy: 118 ± 2 kJ/mol

reactant: C1SC2[CH2:2][N:3]2/C1=N\[CH3:1]
product: C1SC([CH3:2])[N:3]=C1N=[CH2:1]
bonds: broken C1–H4, C2–N3; formed C2–H4
reaction energy: -89 ± 2 kJ/mol

reactant: C/[N:1]=C1\N2CC2S[CH2:2]1
product: C[NH:1]C1=[CH:2]SC2CN12
bonds: broken C2–H3; formed N1–H3
reaction energy: 16 ± 2 kJ/mol

reactant: C1S[CH:2]2C[N:3]2/C1=N\[CH3:1]
product: C1S[CH2:2]C[N:3]=C1N=[CH2:1]
bonds: broken C1–H4, C2–N3; formed C2–H4
reaction energy: -66 ± 2 kJ/mol

reactant: C/[N:1]=C1/CSC2[CH2:2][N:3]12
product: C[N:1]1C2=[N:3]C(SC2)[CH2:2]1
bonds: broken C2–N3; formed N1–C2
reaction energy: 213 ± 9 kJ/mol

reactant: C[C@@H]1[C@@H:2]2[CH2:1][C@H](C)[C@:3]12C=[O:4]
product: C[C@@H]1[CH:2]=[CH:1][C@H](C)/[C:3]1=C\[OH:4]
bonds: broken C1–H5, C2–C3; formed O4–H5
reaction energy: -76 ± 2 kJ/mol

reactant: C[C@@H]1[C@@H:2]2C[C@H:1](C)[C@:3]12C=O
product: CC1[CH2:2]C[C:1](C)=[C:3]1C=O
bonds: broken C1–H4, C2–C3; formed C2–H4
reaction energy: -136 ± 2 kJ/mol

reactant: C[C@H]1C[C@H]2[C@@H:1]([CH3:2])[C@@:3]12C=O
product: C[C@H]1C[C@@H]([CH:1]=[CH2:2])[C@@H:3]1C=O
bonds: broken C1–C3, C2–H4; formed C3–H4
reaction energy: -21 ± 2 kJ/mol

reactant: CCCN(C)[N:1]=C(C)[CH3:2]
product: CCCN(C)[NH:1]C(C)=[CH2:2]
bonds: broken C2–H3; formed N1–H3
reaction energy: 34 ± 3 kJ/mol